Computed reactions, easiest found (electronic energies, gas phase; reactants and products apart; ±0.6 kcal/mol)

reaction, barrier, reaction energy (kcal/mol)
C=NC(=O)CN.OCC1CP1>>C/N=C(/CN)OP1CC1CO  29.0  -28.1
C=NC(=O)CN.OCC1CP1>>NC/C(O)=N/CP1CC1CO  31.2  -18.8
C=NC(=O)CN.OCC1CP1>>NC/C(O)=N/CC1(CO)CP1  33.8  -21.9
C=NC(=O)CN.OCC1CP1>>C=N[C@@](O)(CN)OC[C@@H]1CP1  35.8  -8.1
C=NC(=O)CN.OCC1CP1>>NC/C(O)=N/C[C@@H](O)[C@@H]1CP1  43.3  -21.4
OC1NN=C(Cl)N1>>N=C(Cl)[N-]/[NH+]=C\O  32.7  10.1
OC1NN=C(Cl)N1>>N/C(Cl)=N\NC=O  34.5  -8.4
OC1NN=C(Cl)N1>>Clc1nc[nH]n1.O  37.3  -12.7
OC1NN=C(Cl)N1>>N/N=C(/Cl)NC=O  40.9  -2.2
OC1NN=C(Cl)N1>>Clc1nnc[nH]1.O  41.1  -5.8